Loss of hydrogen fluoride: 15 computed examples (gas phase, electronic energies; products apart; closed-shell steps only; machine-learned potential)

(barrier, reaction energy; eV)
O=C1[C@H]2CN(CN2)O[C@@H]1F → F.O=CC(=O)C1CNC=N1: 2.19 ± 0.03, -1.31 ± 0.03
O=C1[C@H]2CN(CN2)O[C@@H]1F → F.O=CC(=O)C1C=NCN1: 3.13 ± 0.03, -1.01 ± 0.03
CNC(F)(COC)ON → C/N=C(/COC)ON.F: 1.48 ± 0.03, +0.72 ± 0.03
C[C@](O)(CO)C[C@@H](N)CF → C=C(N)CC(C)(O)CO.F: 3.00 ± 0.03, +0.33 ± 0.03
CO[C@]1(C)N[C@@H]1F → COC1(C)C=N1.F: 2.61 ± 0.02, +0.81 ± 0.02
CC#CN1CCC(F)C1 → CC#CN1CC=CC1.F: 2.75 ± 0.03, +0.62 ± 0.03
C[C@H]1C([C@H](C)F)[C@@H]1C → C=CC1[C@H](C)[C@H]1C.F: 2.50 ± 0.02, +0.69 ± 0.02
CC/C(S)=C(/F)CC(C)F → C=CC/C(F)=C(/S)CC.F: 2.69 ± 0.03, +0.78 ± 0.03
CP(C)C(CF)C(N)(N)F → CP(C)C(CF)C(=N)N.F: 1.21 ± 0.03, +0.28 ± 0.03
NC[C@H](F)C1=NCC(=O)[C@H]1F → F.NCC(F)C1=CC(=O)C=N1: 3.00 ± 0.03, +0.40 ± 0.03
NC(F)(CCl)CCF → C=CC(N)(F)CCl.F: 2.73 ± 0.02, +0.58 ± 0.02
NC(F)(CCl)CCF → F.N=C(CCl)CCF: 2.01 ± 0.02, +0.65 ± 0.02
FC1[C@H]2C[C@H]12 → C1=C2CC12.F: 4.31 ± 0.02, +2.01 ± 0.02
CC#C[C@@H]1[C@H]2[C@@H]1[C@@H]2C(F)(F)F → CC#C[C@@H]1[C@@H]2C(=C(F)F)[C@H]12.F: 3.74 ± 0.03, +1.85 ± 0.03
NC(F)(CS)NO → F.N/C(CS)=N/O: 1.47 ± 0.02, +0.15 ± 0.02